Calculated reaction path (gas phase, electronic energies; machine-learned potential, ±3 kJ/mol)

C[C@@H]1[C@H]2SP[C@H]([C@@H]2O)C1(C)C → C[C@@H]1[C@H](C=O)SPCC1(C)C

Reactant (Å):
C -1.501 -1.760 0.245
C -0.106 -1.151 0.138
C 0.356 -0.588 1.488
S 2.192 -0.576 1.609
P 2.428 1.106 0.298
C 0.592 1.207 0.050
C -0.067 0.871 1.403
O 0.255 1.673 2.504
C 0.048 0.067 -0.857
C -1.279 0.531 -1.464
C 0.979 -0.312 -2.005
H -1.478 -2.602 0.938
H -2.235 -1.045 0.615
H -1.850 -2.133 -0.715
H 0.579 -1.939 -0.173
H -0.024 -1.122 2.357
H 2.475 2.130 1.276
H 0.339 2.201 -0.324
H -1.153 0.934 1.299
H 1.125 1.398 2.815
H -1.990 0.869 -0.713
H -1.091 1.363 -2.144
H -1.750 -0.266 -2.039
H 1.174 0.541 -2.656
H 0.516 -1.097 -2.605
H 1.934 -0.691 -1.643

Transition state (Å), 364 kJ/mol above it:
C -1.540 -1.714 0.158
C -0.125 -1.143 0.141
C 0.341 -0.718 1.534
S 2.169 -0.741 1.636
P 2.531 0.999 0.475
C 0.747 1.220 0.084
C -0.196 0.673 1.744
O 0.218 1.465 2.721
C 0.101 0.115 -0.784
C -1.194 0.679 -1.377
C 1.012 -0.275 -1.949
H -1.570 -2.591 0.804
H -2.278 -1.003 0.527
H -1.851 -2.029 -0.838
H 0.540 -1.934 -0.205
H -0.007 -1.368 2.339
H 2.527 1.972 1.513
H 0.534 2.218 -0.310
H -1.230 0.787 1.400
H 0.581 1.660 1.445
H -1.891 1.027 -0.617
H -0.954 1.525 -2.022
H -1.702 -0.067 -1.987
H 1.231 0.583 -2.584
H 0.518 -1.035 -2.557
H 1.956 -0.691 -1.594

Product (Å), at 66 kJ/mol:
C -1.525 -1.578 0.126
C -0.105 -1.009 0.170
C 0.340 -0.753 1.626
S 2.147 -0.683 1.752
P 2.577 1.028 0.588
C 0.909 1.353 -0.160
C -0.379 0.375 2.333
O 0.111 1.102 3.160
C 0.156 0.183 -0.819
C -1.145 0.788 -1.359
C 0.966 -0.348 -2.001
H -1.591 -2.447 0.781
H -2.285 -0.864 0.438
H -1.778 -1.909 -0.880
H 0.552 -1.818 -0.151
H 0.077 -1.651 2.197
H 2.438 2.017 1.592
H 1.085 2.112 -0.927
H -1.444 0.482 2.054
H 0.271 1.826 0.587
H -1.774 1.175 -0.556
H -0.908 1.622 -2.020
H -1.725 0.067 -1.931
H 1.128 0.434 -2.745
H 0.436 -1.170 -2.485
H 1.939 -0.720 -1.676

Changing bonds at start, saddle and product (Å; atoms numbered as listed): C6–C7 1.54, 1.99, 2.97; O8–H20 0.96, 1.34, 2.68; C6–H20 2.82, 1.44, 1.09